Calculated reaction path (gas phase, electronic energies; ±0.3 kcal/mol)

O=C1O[C@H]2C[C@H]2O1 → C=CC=O.O=C=O (loss of carbon dioxide)

Start (Å)
O 0.65 2.79 0.09
C 0.53 1.62 -0.01
O 0.80 0.73 0.99
C 0.50 -0.58 0.54
C -0.94 -0.83 0.20
C 0.04 -0.41 -0.86
O 0.10 0.97 -1.12
H 1.18 -1.33 0.91
H -1.67 -0.11 0.52
H -1.25 -1.87 0.18
H 0.31 -1.02 -1.71

Saddle point (Å), 49.1 kcal/mol above the start
O 0.64 2.86 0.45
C 0.53 1.75 0.07
O 0.78 0.67 1.17
C 0.80 -0.48 0.59
C -1.21 -0.80 -0.03
C 0.03 -0.52 -0.61
O 0.28 1.18 -1.03
H 1.38 -1.29 1.01
H -1.52 -0.29 0.87
H -1.86 -1.54 -0.47
H 0.36 -1.10 -1.46

Product (Å), -19.5 kcal/mol from the start
O 0.23 3.37 0.93
C 0.27 2.81 -0.08
O 0.96 0.33 1.07
C 1.06 -0.77 0.56
C -1.26 -0.94 -0.21
C -0.03 -1.46 -0.15
O 0.29 2.28 -1.11
H 2.02 -1.31 0.62
H -1.48 -0.00 0.27
H -2.06 -1.45 -0.72
H 0.21 -2.41 -0.61

Bond lengths, start to saddle to product (Å; atoms in order): C2-O3 1.36, 1.57, 2.83; C4-C5 1.50, 2.13, 2.46; C6-O7 1.41, 1.77, 3.87